Partners for O=C(F)CF: lowest calculated barriers found (electronic energies, gas phase; reactants and products apart; machine-learned potential, ±0.6 kcal/mol)

dimethylborane: CB(C)OC(F)CF, barrier 8.0 kcal/mol, ΔE -46.9 kcal/mol
hydrazine: F.NNC(=O)CF, barrier 12.8 kcal/mol, ΔE -16.7 kcal/mol
hydroxyborane: OBOC(F)CF, barrier 19.1 kcal/mol, ΔE -44.7 kcal/mol
vinyl alcohol: O=CCC(O)(F)CF, barrier 19.7 kcal/mol, ΔE -17.6 kcal/mol
2-methoxybutadiene: COC1=CCOC(F)(CF)C1, barrier 22.8 kcal/mol, ΔE -19.3 kcal/mol
nitrone: C=[N+]([O-])CC(O)(F)CF, barrier 24.0 kcal/mol, ΔE -12.9 kcal/mol
isoprene: CC1=CCOC(F)(CF)C1, barrier 26.2 kcal/mol, ΔE -20.1 kcal/mol
methanol: COC(=O)CF.F, barrier 27.3 kcal/mol, ΔE -11.0 kcal/mol
1,3-butadiene: FCC1(F)CC=CCO1, barrier 28.9 kcal/mol, ΔE -19.2 kcal/mol
furan: FC[C@@]1(F)O[C@@H]2C=C[C@H]1O2, barrier 29.5 kcal/mol, ΔE 10.3 kcal/mol
hydrogen bromide: F.O=C(Br)CF, barrier 30.7 kcal/mol, ΔE 1.1 kcal/mol
methanethiol: CSC(=O)CF.F, barrier 31.9 kcal/mol, ΔE -6.7 kcal/mol
silane: F[SiH3].O=CCF, barrier 36.7 kcal/mol, ΔE -31.7 kcal/mol
1-methoxybutadiene: C=CCC(OC)O/C(F)=C/F, barrier 41.5 kcal/mol, ΔE 9.3 kcal/mol